Calculated start, saddle point and product (gas phase, no zero-point energy; from a machine-learned potential, ±1.2 kcal/mol)

CC(N=S)C(=O)Cl → C/C=N\SC(=O)Cl ([1,3] shift of a group)

11
reactant, positions in Å
C -1.271 0.448 -0.193
C 0.000 -0.377 -0.323
N -0.154 -1.560 0.533
S 0.593 -1.602 1.909
C 1.229 0.470 -0.010
O 1.239 1.551 0.468
Cl 2.741 -0.330 -0.511
H -2.135 -0.184 -0.381
H -1.339 0.864 0.810
H -1.260 1.268 -0.908
H 0.108 -0.760 -1.338

11
transition state, 43.4 kcal/mol above the reactant
C -1.226 0.470 -0.228
C -0.182 -0.607 -0.482
N -0.121 -1.677 0.383
S 0.686 -1.141 1.662
C 1.240 0.323 0.455
O 1.172 1.486 0.705
Cl 2.734 -0.364 -0.377
H -2.178 0.132 -0.636
H -1.328 0.674 0.834
H -0.918 1.387 -0.728
H -0.132 -0.898 -1.531

11
product, -15.8 kcal/mol relative to the reactant
C -1.101 0.305 -0.807
C -0.587 -1.076 -0.594
N 0.041 -1.591 0.396
S 0.332 -0.633 1.790
C 1.495 0.616 1.384
O 1.856 1.408 2.193
Cl 2.169 0.593 -0.254
H -2.121 0.249 -1.185
H -1.078 0.899 0.102
H -0.495 0.800 -1.566
H -0.763 -1.783 -1.403

Changing bonds at start, saddle and product (Å; atoms numbered as listed): C2-C5 1.52, 1.94, 3.33; S4-C5 2.90, 1.98, 1.75


C=COC(C)O/C(C)=C\C → C=COC=C.CCC(C)=O

24
reactant, positions in Å
C -2.407 -1.751 -1.127
C -2.076 -0.659 -1.815
O -0.900 0.027 -1.784
C 0.171 -0.568 -1.080
C 1.422 0.171 -1.483
O -0.034 -0.595 0.313
C 0.081 0.597 1.013
C -0.948 1.642 0.721
C 1.014 0.700 1.962
C 2.039 -0.338 2.287
H -3.380 -2.181 -1.301
H -1.761 -2.207 -0.395
H -2.758 -0.190 -2.509
H 0.220 -1.623 -1.356
H 1.334 1.230 -1.251
H 1.580 0.058 -2.553
H 2.277 -0.237 -0.948
H -0.879 2.446 1.450
H -1.944 1.203 0.763
H -0.823 2.059 -0.278
H 1.013 1.610 2.548
H 3.047 0.056 2.150
H 1.957 -0.651 3.329
H 1.919 -1.215 1.657

24
transition state, 46.7 kcal/mol above the reactant
C -2.057 -2.061 -1.439
C -1.679 -1.102 -2.274
O -0.626 -0.226 -2.096
C 0.377 -0.589 -1.289
C 1.435 0.304 -1.090
O -0.650 -0.502 0.718
C -0.319 0.622 1.188
C -1.263 1.786 1.010
C 1.003 0.862 1.598
C 1.915 -0.269 1.977
H -2.891 -2.680 -1.728
H -1.596 -2.209 -0.475
H -2.172 -0.890 -3.210
H 0.431 -1.634 -1.025
H 1.266 0.802 0.087
H 1.432 1.174 -1.738
H 2.402 -0.166 -0.955
H -0.950 2.660 1.577
H -2.263 1.491 1.318
H -1.310 2.048 -0.049
H 1.241 1.851 1.973
H 2.937 -0.094 1.637
H 1.948 -0.400 3.060
H 1.553 -1.197 1.539

24
product, 5.2 kcal/mol relative to the reactant
C -2.414 -1.351 -1.294
C -2.013 -0.724 -2.397
O -0.785 -0.163 -2.627
C 0.264 -0.588 -1.864
C 1.362 0.150 -1.744
O -0.480 -0.876 1.489
C -0.151 0.290 1.413
C -1.102 1.355 0.937
C 1.245 0.748 1.763
C 2.203 -0.390 2.056
H -3.417 -1.748 -1.279
H -1.803 -1.466 -0.411
H -2.652 -0.574 -3.253
H 0.146 -1.566 -1.416
H 1.600 1.371 0.938
H 1.435 1.122 -2.207
H 2.203 -0.240 -1.196
H -0.978 2.273 1.510
H -2.126 1.004 0.995
H -0.864 1.580 -0.105
H 1.158 1.421 2.621
H 3.201 -0.006 2.260
H 1.870 -0.966 2.915
H 2.259 -1.073 1.210

Changing bonds at start, saddle and product (Å; atoms numbered as listed): C4-O6 1.41, 2.26, 3.45; C5-H15 1.09, 1.29, 2.96; C9-H15 3.27, 1.53, 1.09